Calculated reaction energies (electronic energies, gas phase; reactants and products apart; closed-shell steps only; ±0.6 kcal/mol)

reactant: CC#CON(C)CCN
product: C/N=C/CN.CC=C=O
reaction energy: -49.7 kcal/mol

reactant: CC#CON(C)CCN
product: C=NCCN.CC=C=O
reaction energy: -46.7 kcal/mol

reactant: CC#CON(C)CCN
product: C/N=C\CN.CC=C=O
reaction energy: -44.8 kcal/mol

reactant: CCC1(C)C=N1.NOCC(O)O
product: CCC(C)/N=C\NOCC(O)O
reaction energy: -39.2 kcal/mol

reactant: CC1=C(Cl)CCN(C)C1
product: C=C(C)C(=C)Cl.C=NC
reaction energy: 37.1 kcal/mol

reactant: CC1=C(Cl)CCN(C)C1
product: C=C/C(Cl)=C(/C)CNC
reaction energy: 18.0 kcal/mol

reactant: CC1=C(Cl)CCN(C)C1
product: CN1C[C@@H]2[C@@H](Cl)[C@]2(C)C1
reaction energy: 13.0 kcal/mol

reactant: NN[C]C1=CC1.OC1COP1
product: NN[C@@H](O[C@@H]1COP1)C1=CC1
reaction energy: -39.8 kcal/mol

reactant: CCNB(N)S.Clc1coc(Cl)n1
product: CCN(B(N)S)C1(Cl)N=C(Cl)CO1
reaction energy: -13.1 kcal/mol

reactant: CCNB(N)S.Clc1coc(Cl)n1
product: CCNB(N)S[C@@H]1O[C@@H](Cl)N=C1Cl
reaction energy: -11.9 kcal/mol

reactant: CCNB(N)S.Clc1coc(Cl)n1
product: CCNB(N)SC1(Cl)NC(Cl)=CO1
reaction energy: 0.2 kcal/mol

reactant: CCNB(N)S.Clc1coc(Cl)n1
product: CCNB(N)Sc1nc(Cl)co1.Cl
reaction energy: -12.0 kcal/mol

reactant: CCNB(N)S.Clc1coc(Cl)n1
product: CCN(B(N)S)/C(Cl)=N\C(Cl)=C/O
reaction energy: -4.1 kcal/mol

reactant: CCNB(N)S.Clc1coc(Cl)n1
product: CCNB(S)NC1(Cl)COC(Cl)=N1
reaction energy: -14.2 kcal/mol

reactant: CCNC1([SiH3])CBOC1
product: CC[NH2+]C1([SiH2-])CBOC1
reaction energy: 39.9 kcal/mol

reactant: CCNC1([SiH3])CBOC1
product: CCN[SiH2]C1CBOC1
reaction energy: -27.4 kcal/mol

reactant: CCNC1([SiH3])CBOC1
product: C=C(CBO[SiH3])NCC
reaction energy: -25.1 kcal/mol

reactant: CCNC1([SiH3])CBOC1
product: C=C.NC1([SiH3])CBOC1
reaction energy: 20.1 kcal/mol

reactant: CCNC1([SiH3])CBOC1
product: CC/N=C(\[SiH3])CBOC
reaction energy: 9.9 kcal/mol

reactant: CCNC1([SiH3])CBOC1
product: CBOC/C([SiH3])=N/CC
reaction energy: 8.9 kcal/mol

reactant: NC12CC1=N2.OC1(S)NO1
product: N=C1CC(N)=N1.O=C(O)S
reaction energy: -125.2 kcal/mol

reactant: CCC(F)(SC)C(C)=O
product: C=S.CC/C(F)=C(/C)O
reaction energy: 39.9 kcal/mol

reactant: CCC(F)(SC)C(C)=O
product: C/C=C(\SC)C(C)=O.F
reaction energy: 10.8 kcal/mol

reactant: CCC(F)(SC)C(C)=O
product: C=C=O.CCC(F)SC
reaction energy: 27.6 kcal/mol